Lowest calculated barriers found (gas phase, electronic energies; reactants and products apart; closed-shell steps only)

reaction, reaction energy, barrier (kcal/mol)
CC#CCC(=O)O.Cl>>CC#CCC(=O)Cl.O,8.8 ± 0.6,32.7 ± 0.6
CC#CCC(=O)O.Cl>>C/C=C(/Cl)CC(=O)O,-28.3 ± 0.6,41.8 ± 0.6
CC#CCC(=O)O.Cl>>C/C(Cl)=C\CC(=O)O,-29.4 ± 0.6,42.1 ± 0.6
CC#CCC(=O)O.Cl>>CC1=C(Cl)CC1(O)O,0.0 ± 0.6,61.8 ± 0.6
CC/C(N)=C/C(N)CS>>CC/C(N)=C/C=C/S.N,12.4 ± 0.6,68.9 ± 0.6
CC/C(N)=C/C(N)CS>>C/C=C(N)\C=C\CS.N,15.2 ± 0.6,74.0 ± 0.6
CC/C(N)=C/C(N)CS>>CC/C(N)=[C-]/C([NH3+])CS,70.0 ± 0.6,78.2 ± 0.6
CC/C(N)=C/C(N)CS>>C=S.CC/C(N)=C/CN,29.2 ± 0.6,80.4 ± 0.6
CC/C(N)=C/C(N)CS>>CC/C(N)=C/C=N.CS,10.3 ± 0.6,80.7 ± 2.1
CC/C(N)=C/C(N)CS>>C/C=C(\[NH3+])[CH-]C(N)CS,58.5 ± 0.6,81.3 ± 0.6
CC/C(N)=C/C(N)CS>>CC.N=C=CC(N)CS,32.3 ± 0.6,108.2 ± 0.6
C=CCCC(=O)O.C=CO>>C=CCCC(=O)OC(C)O,-19.4 ± 0.4,28.4 ± 0.4
C=CCCC(=O)O.C=CO>>O=CCCCCCC(=O)O,-32.6 ± 0.4,30.0 ± 0.4
C=CCCC(=O)O.C=CO>>C=CCCC(O)OCC=O,7.0 ± 0.4,66.3 ± 0.4